Lowest calculated barriers found (electronic energies, gas phase; reactants and products apart; machine-learned potential, ±0.6 kcal/mol)

{
 "reactant": "BC.CS(=O)(=O)C#N",
 "reactions_kcal_mol": [
  {
   "product": "CBN=CS(C)(=O)=O",
   "barrier": 5,
   "reaction_energy": -51,
   "type": "addition"
  },
  {
   "product": "CB/N=C\\S(C)(=O)=O",
   "barrier": 5,
   "reaction_energy": -51,
   "type": "addition"
  },
  {
   "product": "CBO[SH](C)(=O)C#N",
   "barrier": 25,
   "reaction_energy": -4,
   "type": "addition"
  },
  {
   "product": "BOS(C)=O.CC#N",
   "barrier": 39,
   "reaction_energy": -47
  }
 ]
}